Loss of acetaldehyde: 6 computed examples (electronic energies, gas phase; products apart; closed-shell steps only)

(barrier, reaction energy; kcal/mol)
CC(=O)C(=O)[C@H](Br)S[C@H](C)O | CC(=O)C(=O)C(S)Br.CC=O | 42.0 ± 0.8 | 14.6 ± 0.8
CON(C(=O)C=O)C(C)O | CC=O.CO/N=C(\O)C=O | 44.6 ± 0.7 | 12.9 ± 0.7
C=COC(Cl)CNC | CC=O.CN/C=C/Cl | 52.9 ± 0.6 | 7.2 ± 0.6
CCOC(O)/C=N\C | CC=O.CN/C=C/O | 56.4 ± 0.6 | 12.9 ± 0.6
C#C[C@H](C)O[C@H](C)O | CC=C=CO.CC=O | 59.3 ± 0.4 | 11.5 ± 0.3
CCOC(=O)C(C)Cl | CC(Cl)[C]O.CC=O | 107.2 ± 0.6 | 75.5 ± 0.6